CCOC with 5 partners: lowest calculated barriers found (gas phase, electronic energies; reactants and products apart; closed-shell steps only; machine-learned potential)

| partner | products | barrier (kJ/mol) | reaction energy (kJ/mol) |
|---|---|---|---|
| cyclopentadiene | CO[C@H](C)[C@@H]1C=CCC1 | 219 ± 9 | -87 ± 2 |
| methanethiol | CCSC.CO | 285 ± 2 | -26 ± 2 |
| methanol | CCO.COC | 319 ± 1 | 0 ± 1 |
| ammonia | CCN.CO | 337 ± 1 | 11 ± 2 |
| trimethylamine | CCCN(C)C.CO | 409 ± 9 | -30 ± 2 |